Calculated reactions (gas phase, electronic energies; relative to separate molecules; from a machine-learned potential, ±0.9 kcal/mol)

CC(=[S:1])[CH:2]1C[PH:3]1.C[Si]1(O)C[C:4]1=[O:5] → CC1=[CH:2]C[P:3]([O:5][C@H:4]2C[Si@@]2(C)O)[S:1]1 (two become one): broken C2-P3, P3-H6; formed S1-P3, P3-O5, H6-C4; barrier 25.2 kcal/mol, energy change -64.6 kcal/mol